[1,3] hydrogen shift: 10 computed examples (gas phase, electronic energies; closed-shell steps only; ±0.6 kcal/mol)

reaction energy in kcal/mol
CN[C@@](C)(S)[C@@H](C)N | C[NH2+][C@@](C)([S-])[C@@H](C)N | +11.4
CP(C=O)C(N)=S | CP(C=O)C(=N)S | +15.2
CP(C=O)C(N)=S | C[PH+](C=O)C(=N)[S-] | +29.1
C=C(N)C(C)(C=N)OCC | CCOC(C)(C=N)C(C)=N | -3.4
CC(Cl)C(=O)CC#N | CC(Cl)/C(O)=C\C#N | +3.6
C=C(CC)N(C)C(C)N | C=C([CH-]C)[NH+](C)C(C)N | +54.9
BCN(C)C(O)CF | BC[NH+](C)C(O)[CH-]F | +65.8
CC(=N)C(C)(N)SN | C=C(N)C(C)(N)SN | +3.2
CCC1(C)C=CC(=S)C(C)=C1 | CCC1(C)C=C=C(S)C(C)=C1 | +53.3
CC=C=C(C)/C(C)=C(/C)O | C=C/C=C(C)\C(C)=C(\C)O | -14.1